Easiest reactions found, calculated (gas phase, no zero-point energy; products apart)

C/C(=C/N)C(=O)C(C)(C)C

| product | reaction energy (kcal/mol) | barrier (kcal/mol) | kind |
|---|---|---|---|
| C/C(C=N)=C(/O)C(C)(C)C | +6.4 ± 0.7 | 8.7 ± 0.7 | [1,5] hydrogen shift |

C=C/C(OCC)=C(\C)CC

| product | reaction energy (kcal/mol) | barrier (kcal/mol) | kind |
|---|---|---|---|
| C=C(CC)/C(=C\C)OCC | -0.1 ± 0.4 | 39.0 ± 0.4 | [1,5] hydrogen shift |
| C=C.C=CC(=O)C(C)CC | +7.8 ± 0.4 | 49.5 ± 0.4 | loss of ethylene |
| C/C=C(C)\C(=C/C)OCC | -2.9 ± 0.4 | 68.7 ± 0.4 | [1,5] hydrogen shift |
| C/C=C(\OCC)C1(C)CC1 | +6.9 ± 0.4 | 90.9 ± 0.4 |  |

CC1=C(N=S)N=C=CC1C

| product | reaction energy (kcal/mol) | barrier (kcal/mol) | kind |
|---|---|---|---|
| C=C1/C(=N\S)N=C=CC1C | -10.4 ± 2.1 | 18.9 ± 2.1 | [1,5] hydrogen shift |
| C/C(C#[N+][S-])=C(\C)CC#N | -54.3 ± 2.1 | 42.9 ± 2.1 |  |
| C[C@H]1C#CN=C(N=S)[C@H]1C | +30.6 ± 2.1 | 68.2 ± 2.1 | [1,5] hydrogen shift |